Isomers, calculated energies in kcal/mol (gas phase, no zero-point energy; best shapes found; from a machine-learned potential, ±0.6 kcal/mol)

isomer,energy
C=C/C(=N/C)C(=C)F,0.0
C=C(F)C1=CCN1C,14.2
C=NCC=C=C(C)F,16.7

isomer,energy
C=CC(=S)C(=C)CN,0.0
C=C1CC(CN)=C1S,6.8
C=C1S/C1=C(\C)CN,12.5
C#C/C(S)=C(\C)CN,14.7
C=C=C(S)C(=C)CN,15.6